Calculated reactions, lowest barriers found (electronic energies, gas phase; reactants and products apart; closed-shell steps only)

# C=CC1(N(C)N)CC1
→ CN(N)C1=CCCC1: barrier 47 ± 2 kcal/mol   energy change -28 ± 1 kcal/mol
→ C=C=C(CC)N(C)N: barrier 58 ± 1 kcal/mol   energy change 2 ± 1 kcal/mol
→ C=C/C(=C\C)N(C)N: barrier 59 ± 1 kcal/mol   energy change -10 ± 1 kcal/mol


# C=C/N=C/OC.Sc1ccco1
→ CO/C=N/[C@@H](C)[C@H]1C=COC1=S: barrier 19 ± 1 kcal/mol   energy change -20 ± 1 kcal/mol
→ CO/C=N/[C@@H]1C[C@]2(S)C=C[C@H]1O2: barrier 25 ± 1 kcal/mol   energy change -12 ± 1 kcal/mol
→ CO/C=N/CCC1C=COC1=S: barrier 27 ± 1 kcal/mol   energy change -19 ± 1 kcal/mol
→ C=CN1[C@@H]2C=C[C@@](S)(O2)[C@@H]1OC: barrier 36 ± 1 kcal/mol   energy change 8 ± 1 kcal/mol
→ C=C=N[C@@H](OC)[C@@H]1C=CO[C@H]1S: barrier 54 ± 1 kcal/mol   energy change 8 ± 1 kcal/mol
→ C=C=N[C@@H](OC)[C@@]1(S)CC=CO1: barrier 54 ± 1 kcal/mol   energy change 8 ± 1 kcal/mol


# N#CC/N=C(\[O-])F
→ N#C[CH-]NC(=O)F: barrier 60 ± 1 kcal/mol   energy change 22 ± 1 kcal/mol
→ [O-]/C(F)=N/C1=NC1: barrier 108 ± 1 kcal/mol   energy change 29 ± 1 kcal/mol


# COC(S)(N=O)OCF
→ COC([S-])([NH+]=O)OCF: barrier 24 ± 1 kcal/mol   energy change 11 ± 1 kcal/mol
→ COC1(OCF)SN1O: barrier 38 ± 2 kcal/mol   energy change 4 ± 1 kcal/mol
→ CO.O=NC(=S)OCF: barrier 43 ± 1 kcal/mol   energy change 16 ± 1 kcal/mol
→ COC(=S)N=O.OCF: barrier 45 ± 1 kcal/mol   energy change 12 ± 2 kcal/mol
→ C=O.O/N=C(/S)OCF: barrier 46 ± 1 kcal/mol   energy change 0 ± 1 kcal/mol


# COCC(=O)F.O=C1CNSC1
→ COCC(=O)N1CC(=O)CS1.F: barrier 21 ± 1 kcal/mol   energy change -10 ± 1 kcal/mol
→ COCC(O)(F)N1CC(=O)CS1: barrier 33 ± 1 kcal/mol   energy change -13 ± 1 kcal/mol
→ COCC(O)(F)OC1=CNSC1: barrier 37 ± 1 kcal/mol   energy change 3 ± 1 kcal/mol
→ COCC(O)(F)OC1=CSNC1: barrier 38 ± 1 kcal/mol   energy change 2 ± 1 kcal/mol


# N#CC1CN1.OC1=CCOP1
→ N=C([C@@H]1COPC1=O)[C@@H]1CN1: barrier 21 ± 1 kcal/mol   energy change -21 ± 1 kcal/mol
→ N=C([C@@H]1COP=C1O)[C@H]1CN1: barrier 29 ± 1 kcal/mol   energy change -16 ± 1 kcal/mol
→ OC1=POC[C@@H]1/N=C/[C@@H]1CN1: barrier 31 ± 1 kcal/mol   energy change -9 ± 1 kcal/mol
→ O=C1POC[C@@H]1/N=C/[C@H]1CN1: barrier 39 ± 1 kcal/mol   energy change -15 ± 1 kcal/mol
→ N=C(OC1=CCOP1)C1CN1: barrier 48 ± 1 kcal/mol   energy change -16 ± 1 kcal/mol
→ OC1=CCOP1/N=C/C1CN1: barrier 50 ± 1 kcal/mol   energy change -24 ± 1 kcal/mol
→ OC1(N=C=C2CN2)CCOP1: barrier 51 ± 1 kcal/mol   energy change 16 ± 1 kcal/mol


# C=CCC(N)=O.S=c1occn1Cl
→ C=CCC(=N)OC1(S)OC=CN1Cl: barrier 33 ± 1 kcal/mol   energy change 23 ± 1 kcal/mol
→ NC(=O)/C=C/CC1CN(Cl)C(=S)O1: barrier 34 ± 1 kcal/mol   energy change -26 ± 1 kcal/mol
→ C=CCC(=N)OC1COC(=S)N1Cl: barrier 51 ± 1 kcal/mol   energy change -4 ± 1 kcal/mol
→ N[C@@]12C[C@@H](CO1)[C@H]1[C@@H]2OC(=S)N1Cl: barrier 65 ± 1 kcal/mol   energy change -22 ± 1 kcal/mol


# CCC(C)(C)C(C)C(C)=C=O
→ C/C=C(/C)C=O.C=C(C)CC: barrier 65 ± 1 kcal/mol   energy change 17 ± 1 kcal/mol
→ CCC(C)(C)[C@@H](C)[C@@H]1CC1=O: barrier 77 ± 1 kcal/mol   energy change 19 ± 1 kcal/mol
→ C=C(C)C(C)C(C)=C=O.CC: barrier 111 ± 1 kcal/mol   energy change 20 ± 1 kcal/mol